Easiest reactions found, calculated (electronic energies, gas phase; products apart; from a machine-learned potential)

reaction, reaction energy, barrier (kcal/mol)
CN=C=C(C)ONC(C)NC -> C/N=C/C(C)=O.CNC(C)=N | -60.8 ± 0.8 | 20.3 ± 0.8
CN=C=C(C)ONC(C)NC -> C=[NH+]C(C)NO/C(C)=C/[N-]C | 33.7 ± 2.2 | 49.0 ± 2.1
CN=C=C(C)ONC(C)NC -> C=NC#CC.CNC(C)NO | 22.5 ± 0.8 | 77.1 ± 0.8
NC#CC1(O)C=C=CSC1 -> N=C=C1[C@H]2C=CSC[C@@]12O | -32.0 ± 0.7 | 41.8 ± 0.8
NC#CC1(O)C=C=CSC1 -> N=C=C=C1C=C=CSC1.O | 9.8 ± 0.7 | 63.1 ± 0.7
NC#CC1(O)C=C=CSC1 -> C#CN.O=C1C=C=CSC1 | 11.8 ± 0.7 | 66.9 ± 0.7